Calculated reactions (gas phase, no zero-point energy; relative to separate molecules; closed-shell steps only; ±0.7 kcal/mol)

reaction, barrier (kcal/mol)
C=CCOC/C=C/C(C)(C)C >> C=CC=O.C=CCC(C)(C)C  46.2
C=CCOC/C=C/C(C)(C)C >> CC(C)(C)C1C=COCCC1  47.8
C=C(O)/N=C/P.Cln1cccn1 >> C/C(O)=N\C(P)c1ccnn1Cl  31.2
C=C(O)/N=C/P.Cln1cccn1 >> O=C(CC1CC=NN1Cl)/N=C/P  35.2
C=C(O)/N=C/P.Cln1cccn1 >> O/C(CC1C=NN=C1)=N\C(P)Cl  42.0
C=C(O)/N=C/P.Cln1cccn1 >> O=C(CC1C=NN(Cl)C1)/N=C/P  45.5
C=CCOC/C=C/CC#N >> C=CC.N#CC/C=C/C=O  44.8
C=CCOC/C=C/CC#N >> C#N.C=C/C=C/OCC=C  85.5
C=CCOC/C=C/CC#N >> C#CCOCC=C.C=C=N  87.2
CNN[C@H](C)[C@@H](C)[C@H](C)F >> C=N.C[C@H]([C@@H](C)N)[C@H](C)F  70.1